[R]C([O-])C(C)=O ([1,2] hydrogen shift): calculated barriers against R (electronic energies, gas phase; closed-shell steps only; lowest routes found; from a machine-learned potential)

R = phenyl: CC(=O)C([O-])c1ccccc1 → C/C([O-])=C(\O)c1ccccc1

R,barrier / kJ/mol,reaction energy / kJ/mol
benzyl,188 ± 2,16 ± 2
trifluoromethyl,191 ± 3,15 ± 3
phenyl,168 ± 2,-21 ± 2
propynyl,169 ± 2,-15 ± 1
dimethylamino,219 ± 3,44 ± 2
carboxymethyl,188 ± 2,13 ± 2
aminomethyl,189 ± 2,28 ± 2
methylthio,201 ± 2,28 ± 2
methoxy,241 ± 2,79 ± 1
4-(trifluoromethyl)phenyl,163 ± 5,-34 ± 4
4-pyridyl,162 ± 3,-36 ± 3
4-methylphenyl,169 ± 2,-20 ± 2
acetyl,191 ± 2,-85 ± 2
2-hydroxyethyl,203 ± 1,27 ± 1
trimethylsilyl,169 ± 3,-9 ± 3
methyl,181 ± 1,20 ± 1
propargyl,183 ± 2,12 ± 1
isopropyl,182 ± 2,23 ± 1
4-fluorophenyl,169 ± 4,-18 ± 4
4-aminophenyl,171 ± 4,-14 ± 4
H,179 ± 1,15 ± 1
cyclopropyl,187 ± 1,27 ± 1
methoxymethyl,186 ± 2,-1 ± 1
isopropenyl,176 ± 2,-26 ± 1
difluoromethyl,180 ± 3,-10 ± 2
2-thienyl,167 ± 3,-25 ± 3
4-methoxyphenyl,172 ± 2,-15 ± 2
fluoromethyl,180 ± 2,-3 ± 2
dimethylphosphino,191 ± 2,17 ± 2
hydroxy,229 ± 1,59 ± 1
ethynyl,168 ± 1,-19 ± 1
cyanomethyl,188 ± 2,15 ± 2
4-cyanophenyl,160 ± 4,-42 ± 4
allyl,188 ± 2,16 ± 1
hydroxymethyl,202 ± 1,28 ± 1
carboxy,188 ± 2,-123 ± 1
acetamido,211 ± 3,10 ± 3
4-chlorophenyl,167 ± 4,-25 ± 4
2-furyl,177 ± 2,-25 ± 2
vinyl,175 ± 2,-35 ± 1
ethyl,179 ± 1,19 ± 1
tert-butyl,188 ± 2,29 ± 2